Isomers by computed energy, kcal/mol (electronic energies, gas phase; best shapes found; from a machine-learned potential, ±0.6 kcal/mol)

C[C@@H]1[C@H](N)[C@@H](C)CC[C@H]1C < C=C(C)[C@H](C)[C@H](N)C(C)C < CC(C)=C(C)C(N)C(C)C
0.0, 20.7, 20.8

C=C1CNC=CC1Cl < C=C1C=C(CN)C1Cl < C=C(C=C=CCl)CN < C#CC(Cl)C(=C)CN
0.0, 24.5, 31.7, 36.1

CCC(CS)C(N)=O < CCC(CS)C(=N)O < CC/C(CS)=C(/N)O
0.0, 11.4, 22.0

CS(=O)(=O)CS(=O)(=O)Cl < CS(=O)(O)=CS(=O)(=O)Cl < CS(=O)(=O)C=S(=O)(O)Cl < C=S(=O)(O)CS(=O)(=O)Cl
0.0, 28.8, 38.4, 44.2

C/C=N/C1CCOC1=S < CC/N=C1/CCOC1=S < C/C=N/[C@]12CCO[C@H]1S2 < C/C=N/C1=CCOC1S < C=CN[C@]12CCO[C@H]1S2 < CC#[N+][C-]1CCOC1S
0.0, 4.3, 7.7, 13.6, 14.7, 42.9

CB1CC(C)CNCO1 < C=NCC(C)CB(C)O < [CH]NCC(C)CB(C)O
0.0, 5.5, 41.6

CCC(=S)NCCl < CCC(=N)SCCl < CC/C(S)=N\CCl < SC1(NCCl)CC1
0.0, 7.0, 11.7, 24.9

B/C=C/C(=N/C)C(=C=C)OC < BC/C=C/C(C#C)(N=C)OC < B/C=C/[C@H]1N(C)[C@@]1(C#C)OC < [BH2-]=C/C=C/[N+](C)=C(\C#C)OC < B=C/C=C/C(C#C)(NC)OC
0.0, 11.5, 16.3, 22.0, 30.5

O=C=NC1=COC1 < N#CCOC=C=O < O=C1N=C2COC12
0.0, 7.3, 48.2

O=CCO/C(Cl)=N/F < O=CCO/C(Cl)=N\F < C=CON(F)C(=O)Cl
0.0, 4.6, 28.9